Loss of hydrogen, calculated (electronic energies, gas phase; closed-shell steps only; machine-learned potential)

(barrier; kcal/mol)
C[NH2+][BH-](C)C>>CNB(C)C.[H][H]  39.4 ± 0.4
C[B-]1(C=O)[NH+]=C(CO)C1=O>>C[B-]1(C#[O+])N=C(CO)C1=O.[H][H]  53.2 ± 0.7
CC(C)NC(O)O>>CC(C)NC(=O)O.[H][H]  69.0 ± 0.5
CCOC(Cl)([SiH2]SC)SN>>CS[Si@@H]1CCO[C@@]1(Cl)SN.[H][H]  75.5 ± 0.7
C=CCCC[SiH3]>>C=C1CCC[SiH2]1.[H][H]  78.0 ± 0.4
[C-]#[N+]CNC=N>>[C-]#[N+]CNC#N.[H][H]  108.1 ± 0.5